Computed reactant, transition state and product (gas phase, electronic energies; from a machine-learned potential, ±0.7 kcal/mol)

CC(O)(O)C(N)(F)C#N → CC(=O)C(N)(F)C#N.O (loss of water)

16
reactant, positions in Å
C -1.324 0.042 1.261
C -0.020 0.418 0.590
O -0.067 1.689 -0.004
O 0.956 0.437 1.574
C 0.358 -0.607 -0.520
N -0.546 -0.518 -1.613
F 0.378 -1.871 0.049
C 1.728 -0.327 -0.998
N 2.802 -0.083 -1.346
H -2.143 0.009 0.543
H -1.233 -0.919 1.758
H -1.542 0.812 1.995
H -0.443 1.588 -0.885
H 1.715 0.919 1.228
H -0.225 -1.046 -2.411
H -1.462 -0.849 -1.341

16
transition state, 47 kcal/mol above the reactant
C -1.306 -0.010 1.327
C 0.053 0.199 0.715
O 0.067 1.722 0.094
O 1.068 0.419 1.505
C 0.341 -0.716 -0.506
N -0.570 -0.518 -1.572
F 0.308 -2.010 0.001
C 1.710 -0.473 -1.010
N 2.741 -0.237 -1.474
H -2.116 0.066 0.604
H -1.320 -0.995 1.788
H -1.442 0.744 2.096
H 0.292 1.739 -0.848
H 0.963 1.567 0.809
H -0.339 -1.089 -2.372
H -1.518 -0.714 -1.281

16
product, 8 kcal/mol relative to the reactant
C -1.335 -0.035 1.401
C 0.107 -0.170 1.017
O 0.080 2.252 -0.489
O 1.028 0.219 1.684
C 0.410 -0.946 -0.294
N -0.589 -0.809 -1.276
F 0.563 -2.276 0.135
C 1.706 -0.523 -0.856
N 2.690 -0.168 -1.344
H -1.821 0.648 0.705
H -1.837 -1.002 1.364
H -1.391 0.368 2.407
H 0.258 2.035 -1.407
H 0.933 2.515 -0.136
H -0.373 -1.340 -2.107
H -1.499 -1.072 -0.926

Bond lengths, start to saddle to product (Å; atoms in order): C2–O3 1.40, 1.64, 2.85; O4–H14 0.96, 1.35, 2.93; O3–H14 2.30, 1.16, 0.96


CCC(C)/C(=C/O)C(N)=O → CC[C@@H](C)[C@@H](C=O)C(N)=O ([1,3] hydrogen shift)

23
reactant, positions in Å
C -1.482 -0.823 -1.504
C -0.639 0.443 -1.587
C -0.287 1.064 -0.225
C -1.532 1.524 0.521
C 0.599 0.139 0.576
C 0.249 -0.356 1.778
O 0.988 -1.120 2.614
C 1.953 -0.088 0.013
N 2.548 -1.309 0.336
O 2.546 0.741 -0.646
H -2.457 -0.631 -1.056
H -1.654 -1.235 -2.496
H -0.989 -1.587 -0.903
H 0.288 0.233 -2.122
H -1.169 1.196 -2.176
H 0.323 1.945 -0.438
H -2.182 0.692 0.791
H -2.109 2.197 -0.113
H -1.270 2.060 1.433
H -0.715 -0.137 2.211
H 1.866 -1.242 2.226
H 3.412 -1.459 -0.163
H 1.927 -2.103 0.325

23
transition state, 62 kcal/mol above the reactant
C -1.568 -0.587 -1.492
C -0.639 0.620 -1.526
C -0.133 1.091 -0.154
C -1.258 1.659 0.709
C 0.648 0.029 0.598
C 0.006 -0.928 1.420
O 0.703 -1.184 2.465
C 1.931 -0.388 -0.066
N 2.484 -1.606 0.249
O 2.434 0.326 -0.912
H -2.444 -0.415 -0.866
H -1.926 -0.821 -2.494
H -1.051 -1.474 -1.123
H 0.225 0.397 -2.151
H -1.158 1.460 -1.995
H 0.584 1.889 -0.349
H -2.007 0.904 0.956
H -1.771 2.463 0.184
H -0.867 2.056 1.645
H -0.956 -1.421 1.295
H 1.292 -0.157 1.966
H 3.425 -1.721 -0.084
H 2.263 -2.051 1.121

23
product, -3 kcal/mol relative to the reactant
C -1.444 -0.988 -1.142
C -0.556 0.221 -1.415
C -0.149 1.048 -0.192
C -1.346 1.682 0.511
C 0.781 0.282 0.786
C 0.075 -0.777 1.593
O 0.432 -1.923 1.767
C 2.074 -0.079 0.053
N 2.410 -1.383 -0.021
O 2.725 0.809 -0.467
H -2.353 -0.715 -0.608
H -1.745 -1.451 -2.081
H -0.927 -1.752 -0.562
H 0.347 -0.104 -1.935
H -1.074 0.895 -2.101
H 0.481 1.857 -0.562
H -2.065 0.950 0.877
H -1.873 2.334 -0.185
H -1.026 2.289 1.358
H -0.839 -0.420 2.092
H 1.080 1.025 1.538
H 3.287 -1.603 -0.458
H 1.923 -2.056 0.547

Changing bonds at start, saddle and product (Å; atoms numbered as listed): O7–H21 0.97, 1.28, 3.03; C5–H21 2.50, 1.52, 1.10


CC(C)(C)C[Cl+][Al-]([Cl])([Cl])[Cl] → CCC(C)(C)[Cl+][Al-]([Cl])([Cl])[Cl]

21
reactant, positions in Å
C 0.462 -0.051 -0.584
Cl 0.434 -1.877 -0.463
C 0.051 0.608 0.719
C 0.985 0.207 1.856
C 0.179 2.111 0.455
C -1.396 0.270 1.062
H 1.483 0.178 -0.876
H -0.227 0.178 -1.394
H 2.022 0.437 1.612
H 0.912 -0.857 2.079
H 0.721 0.755 2.760
H 1.205 2.381 0.196
H -0.477 2.429 -0.355
H -0.098 2.664 1.351
H -1.703 0.824 1.949
H -1.522 -0.792 1.270
H -2.066 0.536 0.244
Al -0.113 -2.447 -2.699
Cl 1.391 -1.415 -3.725
Cl 0.018 -4.519 -2.561
Cl -2.013 -1.577 -2.841

21
transition state, 30 kcal/mol above the reactant
C 0.385 0.188 -0.505
Cl 0.530 -2.547 -0.125
C -0.016 0.528 0.777
C 0.973 0.461 1.903
C 0.245 2.026 -0.097
C -1.467 0.388 1.135
H 1.428 0.081 -0.765
H -0.351 0.005 -1.277
H 1.992 0.618 1.558
H 0.909 -0.544 2.320
H 0.734 1.179 2.686
H 1.287 2.313 -0.135
H -0.286 2.206 -1.027
H -0.274 2.567 0.691
H -1.738 1.055 1.951
H -1.623 -0.642 1.454
H -2.113 0.569 0.277
Al 0.026 -2.662 -2.244
Cl 1.473 -1.422 -3.219
Cl 0.009 -4.647 -2.914
Cl -1.875 -1.672 -2.391

21
product, -2 kcal/mol relative to the reactant
C 0.405 0.797 -0.505
Cl 0.419 -1.912 -0.110
C 0.131 -0.193 0.615
C 1.137 -0.123 1.744
C 0.260 2.250 -0.054
C -1.299 -0.194 1.109
H 1.409 0.627 -0.890
H -0.291 0.611 -1.323
H 2.157 -0.141 1.366
H 0.999 -0.945 2.444
H 0.980 0.810 2.285
H 0.956 2.501 0.744
H 0.469 2.905 -0.896
H -0.751 2.464 0.287
H -1.483 0.748 1.625
H -1.462 -1.004 1.816
H -2.001 -0.290 0.286
Al -0.347 -2.173 -2.341
Cl 1.093 -1.169 -3.474
Cl -0.288 -4.257 -2.364
Cl -2.242 -1.272 -2.313

Changing bonds at start, saddle and product (Å; atoms numbered as listed): C1–Cl2 1.83, 2.76, 2.74; C3–C5 1.53, 1.75, 2.53; C1–C5 2.42, 1.89, 1.53; Cl2–C3 2.78, 3.25, 1.89